Loss of hydrogen fluoride, calculated (gas phase, no zero-point energy; products apart; closed-shell steps only; machine-learned potential)

(barrier, reaction energy; kcal/mol)
C/N=C(\C)C(C)(F)NC → C=C(NC)/C(C)=N/C.F: 32.5 ± 0.6, 11.8 ± 0.6
C=C[C@H](F)C[C@@H](Br)C=C → C=C/C=C/C(Br)C=C.F: 59.1 ± 0.6, 10.3 ± 0.6
CN1CC(F)=CC(C)(F)O1 → CC1=CC(F)=CN(C)O1.F: 50.1 ± 0.7, 21.1 ± 0.7
CCC(F)Br → C/C=C/Br.F: 67.4 ± 0.3, 14.6 ± 0.3
C=C[C@](C)(F)[C@@H](N)C=O → C=C/C(C)=C(/N)C=O.F: 57.5 ± 0.6, 3.0 ± 0.6
C=C(C)C(Br)CCC(F)(F)F → C=C(C)C(Br)CC=C(F)F.F: 75.8 ± 0.8, 32.0 ± 0.8
FC(F)(F)CCCBr → F.FC(F)=CCCBr: 74.7 ± 0.6, 32.1 ± 0.6
CN(CN)[C@H]1C[C@@]1(C)F → CC1=CC1N(C)CN.F: 76.6 ± 0.6, 32.8 ± 0.6
C=CCCC(F)C=C → C=C=CCCC=C.F: 73.6 ± 0.6, 24.6 ± 0.6
CP(C)CCC(Br)C(F)F → CP(C)CC/C(Br)=C\F.F: 71.5 ± 0.7, 21.8 ± 0.7
FC1(Cl)C=CCC1 → ClC1=CCC=C1.F: 59.0 ± 0.5, 12.3 ± 0.5
FC1(Br)CCON1 → BrC1=NOCC1.F: 48.9 ± 0.5, 2.6 ± 0.5
C=C[C@H](O)[C@](C)(F)C(=C)C → C=C/C(O)=C(\C)C(=C)C.F: 61.2 ± 0.7, 10.2 ± 0.7
CC1(F)CNNC(O)(O)C1 → C=C1CNNC(O)(O)C1.F: 56.5 ± 0.7, 17.5 ± 0.7
FOC1(F)CCCN1F → F.FOC1(F)CCC=N1: 47.0 ± 0.7, -39.6 ± 0.6